Calculated reactions, lowest barriers found (electronic energies, gas phase; relative to the pair in contact; products in contact; ±0.9 kcal/mol)

Start: COCOCc1ccncc1.[Br-]

| product | barrier (kcal/mol) | reaction energy (kcal/mol) | kind |
|---|---|---|---|
| COCBr.[O-]Cc1ccncc1 | 43.0 | +38.5 | substitution at carbon |
| CO[CH-]Br.OCc1ccncc1 | 68.8 | +50.3 |  |